Lowest calculated barriers found (gas phase, electronic energies; reactants and products apart; closed-shell steps only)

Start: FC1(S)CSCCO1
→ F.S=C1CSCCO1: reaction energy 8.2 ± 0.6 kcal/mol; barrier 38.9 ± 0.6 kcal/mol
→ OCCSCC(F)=S: reaction energy 11.3 ± 0.6 kcal/mol; barrier 41.5 ± 0.6 kcal/mol
→ F.SC1=CSCCO1: reaction energy 13.7 ± 0.6 kcal/mol; barrier 49.8 ± 0.6 kcal/mol
→ FC1(CS)OCCS1: reaction energy -2.6 ± 0.6 kcal/mol; barrier 66.0 ± 0.6 kcal/mol
→ O=C(S)CSCCF: reaction energy -0.9 ± 0.6 kcal/mol; barrier 74.5 ± 0.6 kcal/mol
→ C=CSCC(O)(F)S: reaction energy 9.0 ± 0.6 kcal/mol; barrier 75.9 ± 0.6 kcal/mol
→ CSCCOC(F)=S: reaction energy 6.0 ± 0.6 kcal/mol; barrier 79.3 ± 0.6 kcal/mol

---

Start: CC(N)/C(O)=C(/CO)N(N)P
→ C=C(C(=O)C(C)N)N(N)P.O: reaction energy -1.7 ± 0.8 kcal/mol; barrier 33.5 ± 0.8 kcal/mol
→ CC([NH3+])/C([O-])=C(/CO)N(N)P: reaction energy 19.6 ± 0.8 kcal/mol; barrier 69.8 ± 0.8 kcal/mol
→ C[C@H](N)[C@H](O)/C(CO)=[N+](/[NH-])P: reaction energy 18.3 ± 0.8 kcal/mol; barrier 74.9 ± 0.8 kcal/mol
→ CC(N)=C=C(CO)N(N)P.O: reaction energy 20.4 ± 0.8 kcal/mol; barrier 89.5 ± 0.8 kcal/mol

---

Start: C[C@@H](F)[C@H](CBr)N[C@H](C)O
→ CC=O.C[C@@H](F)[C@@H](N)CBr: reaction energy 12.1 ± 0.7 kcal/mol; barrier 44.4 ± 0.7 kcal/mol
→ C/C=N/[C@@H](CBr)[C@@H](C)F.O: reaction energy 8.5 ± 0.7 kcal/mol; barrier 59.6 ± 0.7 kcal/mol
→ C=C[C@H](CBr)N[C@H](C)O.F: reaction energy 18.1 ± 0.7 kcal/mol; barrier 68.1 ± 0.7 kcal/mol
→ [CH2-][C@H](O)[NH2+][C@@H](CBr)[C@@H](C)F: reaction energy 69.6 ± 0.7 kcal/mol; barrier 72.4 ± 0.7 kcal/mol

---

Start: N[C@H]1CC[C@H](Cl)S1
→ NC1CC[CH-][S+]1Cl: reaction energy 23.1 ± 0.5 kcal/mol; barrier 38.5 ± 0.5 kcal/mol
→ N=CCCC(S)Cl: reaction energy 17.1 ± 0.5 kcal/mol; barrier 43.9 ± 0.5 kcal/mol
→ NCCCC(=S)Cl: reaction energy 16.2 ± 0.5 kcal/mol; barrier 60.9 ± 0.5 kcal/mol
→ N[C@H]1C[C@H](Cl)CS1: reaction energy -0.2 ± 0.5 kcal/mol; barrier 71.7 ± 0.5 kcal/mol
→ ClC1CC=CS1.N: reaction energy 16.3 ± 0.5 kcal/mol; barrier 71.7 ± 0.5 kcal/mol

---

Start: CC(C)(O)C=S
→ CC(=O)C(C)S: reaction energy -10.3 ± 0.4 kcal/mol; barrier 35.0 ± 0.4 kcal/mol
→ CC1(C)OC1S: reaction energy 14.0 ± 0.4 kcal/mol; barrier 49.0 ± 0.4 kcal/mol
→ CC(=O)CCS: reaction energy -10.0 ± 0.4 kcal/mol; barrier 63.4 ± 0.4 kcal/mol
→ C=C(C)C=S.O: reaction energy 12.3 ± 0.4 kcal/mol; barrier 71.3 ± 0.4 kcal/mol

---

Start: CCCC=O.NNC(=O)Cl
→ CCCC(O)NNC(=O)Cl: reaction energy -13.9 ± 0.7 kcal/mol; barrier 37.2 ± 0.7 kcal/mol
→ CCC.NN(C=O)C(=O)Cl: reaction energy -3.7 ± 0.7 kcal/mol; barrier 73.2 ± 0.7 kcal/mol

---

Start: BC1=C(C)NN1
→ CC1=[NH+][BH2-]C1=N: reaction energy -38.7 ± 0.4 kcal/mol; barrier 25.8 ± 0.4 kcal/mol
→ [BH2-]=C1[NH+]=NC1C: reaction energy 7.5 ± 0.4 kcal/mol; barrier 40.1 ± 0.4 kcal/mol
→ BC1(C)C=NN1: reaction energy 6.4 ± 0.4 kcal/mol; barrier 47.7 ± 0.5 kcal/mol

---

Start: CONC(F)(Cl)OC(=O)C#N
→ CO/N=C(/F)Cl.N#CC(=O)O: reaction energy 8.5 ± 0.8 kcal/mol; barrier 26.2 ± 0.8 kcal/mol
→ CONC(=O)F.N#CC(=O)Cl: reaction energy -0.1 ± 0.8 kcal/mol; barrier 32.5 ± 0.8 kcal/mol
→ CONC(=O)C#N.O=C(F)Cl: reaction energy 0.0 ± 0.8 kcal/mol; barrier 35.9 ± 0.8 kcal/mol
→ CO/N=C(\F)Cl.N#CC(=O)O: reaction energy 9.6 ± 0.8 kcal/mol; barrier 45.4 ± 0.8 kcal/mol
→ CO/N=C(\Cl)OC(=O)C#N.F: reaction energy 9.5 ± 0.8 kcal/mol; barrier 56.8 ± 0.8 kcal/mol

---

Start: C=CC(F)(CF)C(=C)C(C)C
→ CC(C)[C@]12CC[C@H]1[C@@]2(F)CF: reaction energy 10.3 ± 0.8 kcal/mol; barrier 57.3 ± 2.1 kcal/mol
→ CC(C)=C1C[C@H](C)[C@@]1(F)CF: reaction energy -6.1 ± 0.8 kcal/mol; barrier 58.8 ± 2.1 kcal/mol
→ CC(C)=C1CCCC1(F)CF: reaction energy -23.1 ± 0.8 kcal/mol; barrier 64.3 ± 2.1 kcal/mol
→ C=C=C(CF)C(=C)C(C)C.F: reaction energy 19.7 ± 0.8 kcal/mol; barrier 68.5 ± 0.8 kcal/mol
→ CC(C)[C@H]1CC=C[C@@]1(F)CF: reaction energy -20.8 ± 0.8 kcal/mol; barrier 102.4 ± 0.8 kcal/mol

---

Start: CS[C@]1(O)OC[C@@]1(C)C(=O)O
→ CSC(=O)C(C)(CO)C(=O)O: reaction energy -20.4 ± 0.8 kcal/mol; barrier 35.5 ± 0.8 kcal/mol
→ CC1(C(=O)O)COC1=O.CS: reaction energy -0.5 ± 0.8 kcal/mol; barrier 39.5 ± 0.8 kcal/mol
→ C=O.CS/C(O)=C(\C)C(=O)O: reaction energy 4.7 ± 0.8 kcal/mol; barrier 44.9 ± 0.8 kcal/mol
→ CS[C@]12OC[C@@]1(C)C(O)(O)O2: reaction energy 24.0 ± 0.8 kcal/mol; barrier 51.2 ± 0.8 kcal/mol
→ C=C(C)C(=O)O.CSC(=O)O: reaction energy -15.0 ± 0.8 kcal/mol; barrier 52.5 ± 0.8 kcal/mol

---

Start: BCN(N)C=C.N=C1CON1
→ CC1N(N)C[BH2-][N+]12OCC2=N: reaction energy -47.2 ± 0.8 kcal/mol; barrier 18.1 ± 0.8 kcal/mol

---

Start: COC1=NC(C)(Cl)CC1
→ COC1=CCC(C)=N1.Cl: reaction energy 24.9 ± 0.6 kcal/mol; barrier 32.1 ± 0.7 kcal/mol
→ COC1=CCC(C)(Cl)N1: reaction energy 12.9 ± 0.6 kcal/mol; barrier 91.8 ± 0.7 kcal/mol